Computed reactions, easiest found (gas phase, electronic energies; relative to separate molecules; machine-learned potential, ±0.03 eV)

product, barrier, reaction energy (eV)

C=CC1N=C1C.O=C1C=NC1
C=C[C@H]1C(=C)N1[C@]1(O)C=NC1	1.33	-0.09
C=CC1=N[C@]1(C)[C@@H]1NCC1=O	1.40	-1.13
CC1=N[C@H]1[C@H](C)[C@@H]1N=CC1=O	1.46	-1.20
C=CC1=C(C)N1C1(O)C=NC1	1.71	0.65
C=CC1=N[C@]1(C)O[C@@H]1C=NC1	1.74	-0.31